Calculated reactions (gas phase, electronic energies; relative to separate molecules; closed-shell steps only)

COC(C=[NH:1])=[O:2].CP(C)[CH3:3] → CO/C(=C/[NH:1][CH2:3]P(C)C)[OH:2] (addition): broken C3-H4; formed N1-C3, O2-H4; Ea = 68.3 ± 0.7 kcal/mol

CP(C)[CH3:3].C[O:2][C:1](=O)C=N → CP(C)[CH2:3][C:1](=O)C=N.C[OH:2] (exchange): broken C1-O2, C3-H4; formed C1-C3, O2-H4; Ea = 80.9 ± 0.7 kcal/mol

CO[C:1](C=N)=[O:2].CP(C)[CH3:3] → CO[C:1](C=N)([OH:2])[CH2:3]P(C)C (addition): broken C3-H4; formed C1-C3, O2-H4; Ea = 83.2 ± 0.7 kcal/mol

* * *

CN.N#Cc1ccc(C=N)[cH:1][cH:2]1.[OH2:3] → CN.N#CC1=CC=C(C=N)[CH:1]([OH:3])[CH2:2]1 (addition): broken O3-H4; formed C1-O3, C2-H4; Ea = 46.0 ± 1.0 kcal/mol

* * *

C[NH2:3].FC[CH:1]=[NH:2] → C[NH:3][CH:1](CF)[NH2:2] (addition): broken N3-H4; formed C1-N3, N2-H4; Ea = 37.7 ± 0.4 kcal/mol

* * *

C=CC[CH:1]=[NH:2].c1n[cH:3]c[nH:4]1 → C=CC[C@H:1]([NH2:2])[C@H:3]1C=[N:4]C=N1 (addition): broken N4-H5; formed C1-C3, N2-H5; Ea = 26.0 ± 0.7 kcal/mol

C=C[CH2:2]C=[NH:1].c1n[cH:4][cH:3][nH]1 → C=C/[CH:2]=C/[NH:1][CH:4]1N=CN[CH2:3]1 (addition): broken C2-H5; formed N1-C4, H5-C3; Ea = 41.8 ± 0.7 kcal/mol

* * *

C(C=[CH2:4])=[CH2:3].CS[CH:1]=[NH:2] → CS[CH:1]1[NH:2][CH2:3]C=C[CH2:4]1 ([4+2] cycloaddition): formed C1-C4, N2-C3; Ea = 29.8 ± 0.6 kcal/mol

C(C=[CH2:3])=[CH2:2].CS[CH:1]=N → CS[C:1](=N)[CH2:3]/C=C\[CH3:2] (addition): broken C1-H4; formed C1-C3, H4-C2; Ea = 43.8 ± 0.6 kcal/mol

C=C[CH:2]=[CH2:3].CS[CH:1]=N → C=C[CH:2]([C:1](=N)SC)[CH3:3] (addition): broken C1-H4; formed C1-C2, H4-C3; Ea = 54.5 ± 2.1 kcal/mol

* * *

CC(=O)[CH2:2]C=[NH:1].c1c[cH:3][cH:4]o1 → CC(=O)/[CH:2]=C/[NH:1][CH:3]1C=CO[CH2:4]1 (addition): broken C2-H5; formed N1-C3, H5-C4; Ea = 42.3 ± 0.8 kcal/mol

CC([CH2:1]C=N)=[O:2].c1c[cH:3][cH:4]o1 → C/C(=[CH:1]\C=N)[O:2][CH:3]1C=CO[CH2:4]1 (addition): broken C1-H5; formed O2-C3, H5-C4; Ea = 43.2 ± 0.8 kcal/mol

CC(=O)C[CH:1]=N.c1c[cH:3]o[cH:2]1 → CC(=O)C[C:1](=N)[CH:2]1C=C[CH2:3]O1 (addition): broken C1-H4; formed C1-C2, H4-C3; Ea = 52.6 ± 0.8 kcal/mol

CC(=O)[CH2:1]C=N.c1c[cH:3]o[cH:2]1 → CC(=O)[C@@H:1](C=N)[C@@H:2]1C=C[CH2:3]O1 (addition): broken C1-H4; formed C1-C2, H4-C3; Ea = 56.2 ± 0.8 kcal/mol

CC(=O)C[CH:1]=[NH:2].c1co[cH:3]c1 → CC(=O)C[CH:1]([NH2:2])[c:3]1ccco1 (addition): broken C3-H4; formed C1-C3, N2-H4; Ea = 67.0 ± 0.8 kcal/mol